Calculated relative energies of isomers, kcal/mol (gas phase, no zero-point energy; best shapes found; from a machine-learned potential)

C[C@@H]1C[C@H](NC=N)C(=O)N1  0.0
C[C@@H]1C[C@@H]2N[C@@H](NC2=O)N1  4.3 ± 0.7
C[C@@H](N)C[C@@H]1NC=NC1=O  9.9 ± 0.7
CC(N)/C=C/C(=O)NC=N  20.9 ± 0.7

---

C=C(F)C(=C)C(=O)Cl  0.0
O=C(Cl)C1=C(F)CC1  5.3 ± 0.6
O=C=C1CCC1(F)Cl  15.9 ± 0.6
O=C(Cl)C(F)=C1CC1  20.6 ± 0.6
O/C(Cl)=C1\CC=C1F  27.3 ± 0.6

---

C[C@@]12N[C@@H](NB1S)OCCS2  0.0
CC1(SCCO)N=CNB1S  1.4 ± 0.8
CC1(SCCO)NC=NB1S  15.8 ± 0.8
OCCSC1=NC=[NH+][BH-](S)C1  24.5 ± 0.8

---

CC1(C)CCCB1Cl  0.0
C/C=C/CCB(C)Cl  12.0 ± 0.6
CB(Cl)C1(C)CCC1  17.6 ± 0.6
CB1CCCC1(C)Cl  20.9 ± 0.6
CBCC/C=C(/C)Cl  48.3 ± 0.6
C=CCC(C)(Cl)BC  48.4 ± 0.6

---

N/C(CO)=C(\C=O)C(F)Cl  0.0
N=C1CO[C@H](O)[C@H]1[C@H](F)Cl  2.2 ± 0.7
N=C(CO)[C@@H](C=O)[C@H](F)Cl  10.3 ± 0.7
N=C(CO)/C(=C/O)C(F)Cl  13.4 ± 0.7

---

N=C(O)C(=O)SCN  0.0
NCSC1ONC1=O  55.9 ± 0.6
NCSC1=C(O)NO1  76.8 ± 0.6

---

C=C(Cl)CO/N=N/O  0.0
CC(Cl)(CN=O)N=O  11.8 ± 0.6
CC1(Cl)CON1N=O  14.0 ± 0.6
CC(Cl)(C[O-])N=[N+]=O  27.2 ± 2.1

---

C=C1[C@@H](F)[C@@H](CC)CN1N  0.0
C=C(CC)C(F)/C(C)=N/N  2.9 ± 0.7
C=C(CC)/C(F)=C(/C)NN  14.9 ± 0.7
C=C1[C@@H](F)[C@](C)(CC)N1N  15.7 ± 0.7

---

CCP(C)NCC(C)=N  0.0
CCP(C)N/C=C(\C)N  3.1 ± 0.6
CCP(C)C(C)(N)C=N  7.6 ± 0.6

---

C[SiH2][C@@H](C=O)[C@@H](C)Br  0.0
C[SiH2]/C(CO)=C(/C)Br  11.7 ± 0.6
C[SiH2][C@@]1([C@H](C)Br)CO1  22.9 ± 0.6